Isomers by computed energy, eV (gas phase, no zero-point energy; best shapes found; machine-learned potential)

CC1=NCNSC1S < C/C(=N/CN)C(=S)S < C=N/C(C)=C(/S)SN
0.00, 0.10 ± 0.02, 0.64 ± 0.02

---

C=CC(=C)OCCl < C=C=C(C)OCCl < CC1=C(OCCl)C1
0.00, 0.53 ± 0.02, 1.43 ± 0.02

---

N#CCCO/C=C/C(N)=O < N=C=CCO/C=C/C(N)=O < N#CCCOC=C=C(N)O
0.00, 1.14 ± 0.03, 1.71 ± 0.03

---

CCC(=O)O/C=C/O < CC1=COCC(O)O1 < CC(=O)COCC=O < CC1=COC(CO)O1 ≈ C=C(C)OC(O)C=O < CC(=O)CO/C=C/O < C/C(O)=C\O/C=C/O
0.00, 0.43 ± 0.01, 0.57 ± 0.01, 0.66 ± 0.01, 0.66 ± 0.01, 0.93 ± 0.01, 1.39 ± 0.01

---

C=C=C(C)[C@@H](C=O)[C@@H]1CO1 < C=C=C(C)[C@@H](C=O)[C@H]1CO1 < CC#CCO/C=C\C1CO1
0.00, 0.01 ± 0.02, 0.77 ± 0.02

---

C=NC(=C)C(=O)CSCC < C=N[C]/C=C(/O)CSCC < C=N[C]/C=C(\O)CSCC < C=NC1=CC1(O)CSCC < CCSCC1=CC/1=N/CO
0.00, 1.19 ± 0.03, 1.26 ± 0.03, 1.76 ± 0.03, 1.79 ± 0.03